Isomers by computed energy, kJ/mol (gas phase, no zero-point energy; best shapes found; ±2 kJ/mol)

isomer,energy
CC(=S)C1(C)BO1,0
C=C1SBC1(C)O,12
C=C1S[BH2-]CC1=[OH+],58
C=C([BH-]=S)C(C)=[OH+],81
C[C@@]1(O)B2S[C@@]21C,188